Calculated reactions, lowest barriers found (gas phase, no zero-point energy; products apart; closed-shell steps only; ±0.4 kcal/mol)

From C=C1C[C@@]2(C)C[C@@H]1C[C@H]2C
→ C=C1CC(=C)C(CCC)C1: barrier 105.3 kcal/mol   ΔE = 15.0 kcal/mol
→ C=C[C@@]1(C)CC(=C)[C@@H](C)C1: barrier 106.4 kcal/mol   ΔE = 13.8 kcal/mol
→ C#CC[C@@]1(C)CCC[C@H]1C: barrier 110.8 kcal/mol   ΔE = 27.7 kcal/mol

From CC(C)(N)C(N)C=O
→ CC1(C)N[C@@H](O)[C@H]1N: barrier 45.3 kcal/mol   ΔE = 10.0 kcal/mol
→ C=C(C)C(N)C=O.N: barrier 69.6 kcal/mol   ΔE = 17.2 kcal/mol